Computed activation energies (electronic energies, gas phase; relative to separate molecules; from a machine-learned potential, ±0.6 kcal/mol)

O=[S:1](=O)(CC1CO1)[Cl:2].[BrH:3]>>O=[S:1](=O)(CC1CO1)[Br:3].[ClH:2]
broken S1–Cl2, Br3–H4; formed S1–Br3, Cl2–H4
barrier 48 kcal/mol

O=[S:2](Cl)([CH2:1]C1CO1)=[O:3].[BrH:4]>>C1OC1[CH2:1][Br:4].O=[S:2](Cl)[OH:3]
broken C1–S2, Br4–H5; formed C1–Br4, O3–H5
barrier 54 kcal/mol

C=CCC[C:1](C=O)([OH:2])[Cl:3]>>C=CCC[C:1](C=O)=[O:2].[ClH:3]
broken C1–Cl3, O2–H4; formed Cl3–H4
barrier 34 kcal/mol

O=CC(Cl)(CC[CH:2]=[CH2:1])[OH:3]>>O=C[C@@]1(Cl)CC[C@H:2]([CH3:1])[O:3]1
broken O3–H4; formed C1–H4, C2–O3
barrier 54 kcal/mol

C=C[CH2:1][CH2:2][C:3](O)(Cl)C=[O:4]>>C=C[CH:1]=[CH2:2].O/[C:3](Cl)=C\[OH:4]
broken C1–H5, C2–C3; formed O4–H5
barrier 64 kcal/mol

O=CC(Cl)(CC[CH:2]=[CH2:1])[OH:3]>>O=CC1(Cl)CC[CH2:2][CH2:1][O:3]1
broken O3–H4; formed C1–O3, C2–H4
barrier 69 kcal/mol

C=CC[CH2:1][C:2](Cl)(C=O)[OH:3]>>C=CC/[CH:1]=[C:2](\Cl)C=O.[OH2:3]
broken C1–H4, C2–O3; formed O3–H4
barrier 80 kcal/mol

C=CC[CH2:1][C:2](Cl)(C=O)[OH:3]>>C=CC[CH3:1].O=C[C:2](Cl)=[O:3]
broken C1–C2, O3–H4; formed C1–H4
barrier 98 kcal/mol

C[C:1]#C[O:2][C:3](=C=[C:4]=O)C(=O)S>>C[C:1](=C=[O:2])[C:4](=O)C#[C:3]C(=O)S
broken O2–C3; formed C1–C4
barrier 18 kcal/mol

CC#COC(=C=C=O)C(=[O:1])[SH:2]>>CC#COC(=C=C=O)C([OH:1])=[S:2]
broken S2–H3; formed O1–H3
barrier 41 kcal/mol

CCO/C(=C(\C)C#[N:2])[SH:1]>>CCOC(C(C)=C=[NH:2])=[S:1]
broken S1–H3; formed N2–H3
barrier 33 kcal/mol

CC[O:1]/[C:2](=C(\C)C#N)[SH:3]>>CC(C#N)=[C:2]=[S:3].CC[OH:1]
broken O1–C2, S3–H4; formed O1–H4
barrier 40 kcal/mol

C/[C:4](C#N)=C(/S)[O:3][CH2:2][CH3:1]>>C[CH:4](C#N)C(S)=[O:3].[CH2:1]=[CH2:2]
broken C1–H5, C2–O3; formed C4–H5
barrier 43 kcal/mol

C/C(C#N)=C(/S)[O:3][CH2:2][CH3:1]>>C/C(C#N)=C(/S)[OH:3].[CH2:1]=[CH2:2]
broken C1–H4, C2–O3; formed O3–H4
barrier 63 kcal/mol